Calculated barriers (gas phase, no zero-point energy; machine-learned potential)

F/C(C#[CH:1])=C/[CH3:2]>>FC(=C=[CH2:1])C=[CH2:2]
broken C2–H3; formed C1–H3
barrier 203 ± 2 kJ/mol

CC1=[C:1](/[CH:2]=N/C2C=NO2)[NH:3]1>>CC([CH:1]=[C:2]=NC1C=NO1)=[NH:3]
broken C1–N3, C2–H4; formed C1–H4
barrier 96 ± 9 kJ/mol

CC1=C(/C=N/[CH:1]2C=N[O:2]2)N1>>CC1=C(/C=N/[CH:1]=C/N=[O:2])N1
broken C1–O2
barrier 117 ± 3 kJ/mol

CC1=C(/C=N/[CH:1]2[CH:2]=[N:3][O:4]2)N1>>CC1=C(/C=N/[CH:1]=[O:4])N1.[CH:2]#[N:3]
broken C1–C2, N3–O4
barrier 156 ± 9 kJ/mol